Retro-[2+2] cycloaddition, calculated barrier and reaction energy (gas phase, electronic energies; products apart; closed-shell steps only; from a machine-learned potential)

(barrier, reaction energy; kcal/mol)
S/C=C/C1(Br)CNO1 → C=N.O=C(Br)/C=C/S: 51.0 ± 2.1, -37.1 ± 0.6
NC[C@@]1(Cl)O[C@H](Cl)[C@@]1(F)Cl → F/C(Cl)=C\Cl.NCC(=O)Cl: 65.2 ± 2.2, 3.8 ± 0.7
C[C@@H](Br)[C@H]1CCS1 → C=C.CC(Br)C=S: 61.0 ± 2.1, 29.2 ± 0.5
CCN1CC(CO)C1=N → C=CCO.CCN=C=N: 65.0 ± 0.6, 21.8 ± 0.6
NC(CBr)C1COC1 → C=CC(N)CBr.C=O: 66.5 ± 0.6, 10.2 ± 0.6
C=CC(O/C=C/Cl)C1CCC1 → C=C.C=CC(C=C)O/C=C/Cl: 70.1 ± 2.1, 24.4 ± 0.8
C[C@@H]1C(=O)[SiH2][C@H]1N → CC=C=O.NC=[SiH2]: 45.6 ± 0.5, 42.6 ± 0.5
N[C@@]12CCCC[C@@H]1NC2=O → N=C=O.NC1=CCCCC1: 48.4 ± 0.7, 5.2 ± 0.7
CC1NC12OCO2 → C=O.CC1NC1=O: 38.2 ± 0.5, 2.7 ± 0.5
N[C@@]1([C@H](Cl)Br)CCO1 → C=C(N)C(Cl)Br.C=O: 42.3 ± 0.6, 15.2 ± 0.6
CC1(CO)C=NC1=O → C#N.CC(=C=O)CO: 51.4 ± 0.6, 11.1 ± 0.6
COC1(N)CON1C → C/N=C(\N)OC.C=O: 40.8 ± 2.1, -37.5 ± 0.6